Isomers, calculated energies in kcal/mol (gas phase, no zero-point energy; best shapes found; machine-learned potential, ±0.5 kcal/mol)

CC(C)C[C@]1(CN)[C@@H](C)P1C  0
CP/C(C)=C(/CN)CC(C)C  3
CP[C@H](C)[C@@]1(CN)C[C@@H](C)C1  8
CP[C@H](C)[C@@]1(CC(C)C)CN1  14

CC1=NC=CCC1  0
CC1=CCCC=N1  2
C=C1CCCC=N1  3
C=C1CCC=CN1  3
CC1CC=CC=N1  3
C=C/C=N\C(=C)C  22